Ring closure (ring of 6), calculated (gas phase, electronic energies; closed-shell steps only; from a machine-learned potential)

barrier, reaction energy in kcal/mol
C=C(O)/C(O)=N\C(F)=C=CCl → OC1=C(O)N=C(F)/C(=C\Cl)C1: 16.2 ± 0.8, -37.7 ± 0.8
[SiH3]CC#C/N=C/C1=CCO1 → [SiH3]CC1=C=NC=C2OCC12: 63.7 ± 2.1, 8.9 ± 0.7
C=CC=C=C=CO → OC1C#CC=CC1: 50.4 ± 0.4, 17.4 ± 0.3
C=C=C(C=N)C(=C)NC=C → C=C1CC=[NH+]C(=C)/C1=C/[NH-]: 41.8 ± 2.1, 1.4 ± 2.1
C=C(C=S)SC(C)SN → CC1S[NH2+]C/C(=C\[S-])S1: 22.8 ± 0.6, 11.6 ± 0.6
C=C=C(C=N)C(=C)NC=C → C=C1CC=[NH+]C(=C)/C1=C\[NH-]: 24.9 ± 0.7, -1.5 ± 2.2
C=C/C(C)=N\C(=O)[SiH3] → CC1=CCOC([SiH3])=N1: 22.6 ± 0.6, -3.3 ± 0.6
C=C=C(F)/N=C(\N=N)NO → C=C1NN=C(NO)N=C1F: 16.6 ± 0.7, -53.0 ± 0.7